Isomers by computed energy, kcal/mol (gas phase, no zero-point energy; best shapes found; machine-learned potential, ±0.5 kcal/mol)

CC(=N)/C=C(\C)Br  0.0
CC1=CC(C)(Br)N1  13.5
C=C=CC(C)(N)Br  14.4
C[C@H]1[C@@H]2N1[C@@]2(C)Br  28.8